Easiest reactions found, calculated (gas phase, no zero-point energy; reactants and products apart; closed-shell steps only)

Reactant: C=CC[C@@H]1O[C@H]1c1ccc(C(F)(F)F)cc1
Product: C=CCCC(=O)c1ccc(C(F)(F)F)cc1
Barrier: 65.5 ± 2.3 kcal/mol
Reaction energy: -24.3 ± 1.1 kcal/mol

Reactant: C/C(N)=C/CC=O
Product: CC(=N)[C@@H]1C[C@@H]1O
Barrier: 25.3 ± 0.5 kcal/mol
Reaction energy: +13.6 ± 0.5 kcal/mol

Reactant: C/C(N)=C/CC=O
Product: CC1=CCC(O)N1
Barrier: 37.8 ± 0.5 kcal/mol
Reaction energy: -3.1 ± 0.5 kcal/mol

Reactant: C/C(N)=C/CC=O
Product: C[C@@]1(N)O[C@@H]2C[C@@H]21
Barrier: 56.7 ± 0.5 kcal/mol
Reaction energy: +29.9 ± 0.5 kcal/mol

Reactant: C/C(N)=C/CC=O
Product: C/C(N)=C/C=C/O
Barrier: 69.7 ± 0.5 kcal/mol
Reaction energy: +7.2 ± 0.5 kcal/mol

Reactant: C1=CCC=C1.CC(C)(C)C1CO1
Product: CC(C)(C[C@@H]1C=CCC1)[C@H]1CO1
Barrier: 60.5 ± 0.5 kcal/mol
Reaction energy: -16.4 ± 0.5 kcal/mol

Reactant: NC(=O)/C(Cl)=C(\O)CBr
Product: N/C(O)=C(\Cl)C(=O)CBr
Barrier: 5.5 ± 0.6 kcal/mol
Reaction energy: +4.9 ± 0.6 kcal/mol

Reactant: NC(=O)/C(Cl)=C(\O)CBr
Product: N=C(O)/C(Cl)=C(\O)CBr
Barrier: 48.1 ± 0.6 kcal/mol
Reaction energy: +17.6 ± 0.6 kcal/mol

Reactant: NC(=O)/C(Cl)=C(\O)CBr
Product: N=C(O)C(Cl)C(=O)CBr
Barrier: 78.7 ± 0.6 kcal/mol
Reaction energy: +17.7 ± 0.6 kcal/mol

Reactant: NC(=O)/C(Cl)=C(\O)CBr
Product: [NH3+]/C([O-])=C(Cl)\C(O)=C\Br
Barrier: 86.4 ± 0.6 kcal/mol
Reaction energy: +53.0 ± 0.6 kcal/mol

Reactant: NC(=O)/C(Cl)=C(\O)CBr
Product: N=C=O.O/C(=C/Cl)CBr
Barrier: 102.7 ± 0.6 kcal/mol
Reaction energy: +27.9 ± 0.6 kcal/mol

Reactant: NC(=O)/C(Cl)=C(\O)CBr
Product: CBr.NC(=O)C(Cl)=C=O
Barrier: 103.8 ± 0.7 kcal/mol
Reaction energy: +31.0 ± 0.6 kcal/mol

Reactant: FC(F)(F)c1ccc([C@@H]2O[C@H]2C(F)(F)F)cc1
Product: O=C(/C=C1/C=CC(C(F)(F)F)=CC1)C(F)(F)F
Barrier: 68.9 ± 1.2 kcal/mol
Reaction energy: +5.5 ± 1.2 kcal/mol

Reactant: FC(F)(F)c1ccc([C@@H]2O[C@H]2C(F)(F)F)cc1
Product: O=C(CC(F)(F)F)c1ccc(C(F)(F)F)cc1
Barrier: 69.2 ± 2.4 kcal/mol
Reaction energy: -25.9 ± 1.2 kcal/mol

Reactant: N#CC(=C=O)ON=O
Product: N#CC(=O)C(=O)N=O
Barrier: 12.0 ± 2.1 kcal/mol
Reaction energy: -9.4 ± 2.1 kcal/mol

Reactant: N#CC[C@@H]1O[C@H]1c1ccc(C(F)(F)F)cc1
Product: N#C/C=C/C(O)c1ccc(C(F)(F)F)cc1
Barrier: 60.1 ± 1.1 kcal/mol
Reaction energy: -9.7 ± 1.1 kcal/mol

Reactant: N#CC[C@@H]1O[C@H]1c1ccc(C(F)(F)F)cc1
Product: N#CCCC(=O)c1ccc(C(F)(F)F)cc1
Barrier: 66.4 ± 2.4 kcal/mol
Reaction energy: -26.2 ± 1.1 kcal/mol

Reactant: N#CC[C@@H]1O[C@H]1c1ccc(C(F)(F)F)cc1
Product: N#CCC1C=C2C=CC(C(F)(F)F)(C=C2)O1
Barrier: 89.9 ± 1.1 kcal/mol
Reaction energy: +62.3 ± 1.1 kcal/mol

Reactant: C=C(C)C1CO1.OO
Product: CC(C)(OO)C1CO1
Barrier: 41.1 ± 0.3 kcal/mol
Reaction energy: -21.4 ± 0.3 kcal/mol